Lowest calculated barriers found (gas phase, no zero-point energy; reactants and products apart; closed-shell steps only)

C=CC(F)F.C=P
  CPCC=C(F)F   ΔE -111 ± 2 kJ/mol, barrier 86 ± 2 kJ/mol
  FC(F)=CCCP   ΔE -91 ± 2 kJ/mol, barrier 104 ± 2 kJ/mol
  C=PCCC(F)F   ΔE -124 ± 2 kJ/mol, barrier 120 ± 2 kJ/mol
  C=PC(C)C(F)F   ΔE -122 ± 2 kJ/mol, barrier 135 ± 2 kJ/mol
  F/C=C\CCPF   ΔE -174 ± 2 kJ/mol, barrier 224 ± 2 kJ/mol
  F/C=C\CPCF   ΔE -76 ± 2 kJ/mol, barrier 224 ± 9 kJ/mol

* * *

COCOC(O)(F)OC
  COCOC(=O)OC.F   ΔE -25 ± 3 kJ/mol, barrier 112 ± 3 kJ/mol
  COC(=O)F.COCO   ΔE 4 ± 3 kJ/mol, barrier 196 ± 3 kJ/mol
  COCOC.O=C(O)F   ΔE 7 ± 3 kJ/mol, barrier 321 ± 3 kJ/mol
  CF.COCOC(=O)O   ΔE -12 ± 3 kJ/mol, barrier 329 ± 3 kJ/mol

* * *

OC/C=C1/CCOC1Cl
  Cl.O/C=C\C1=COCC1   ΔE 53 ± 3 kJ/mol, barrier 139 ± 3 kJ/mol
  OC[C@H]1[C@@H]2OCC[C@]12Cl   ΔE 53 ± 3 kJ/mol, barrier 202 ± 3 kJ/mol
  O=C/C(=C\CO)CCCl   ΔE 6 ± 3 kJ/mol, barrier 280 ± 3 kJ/mol
  C=CC1=C(Cl)OCC1.O   ΔE 37 ± 3 kJ/mol, barrier 302 ± 3 kJ/mol
  Cl[C@H]1OCC[C@H]1[C@H]1CO1   ΔE 47 ± 3 kJ/mol, barrier 311 ± 3 kJ/mol
  C=C=C1CCOC1Cl.O   ΔE 99 ± 3 kJ/mol, barrier 326 ± 3 kJ/mol

* * *

C=COc1ccccc1.Cl
  CC(Cl)Oc1ccccc1   ΔE -92 ± 3 kJ/mol, barrier 88 ± 3 kJ/mol
  C=COC1(Cl)C=CC=CC1   ΔE 62 ± 3 kJ/mol, barrier 158 ± 3 kJ/mol
  ClCCOc1ccccc1   ΔE -69 ± 3 kJ/mol, barrier 199 ± 3 kJ/mol
  C=COC1=CC=CCC1Cl   ΔE 59 ± 3 kJ/mol, barrier 214 ± 3 kJ/mol
  C=CO[C@H]1C=CC=C[C@@H]1Cl   ΔE 83 ± 3 kJ/mol, barrier 241 ± 3 kJ/mol

* * *

C=C[Si](C)(C)C.CS
  CSCC[Si](C)(C)C   ΔE -98 ± 2 kJ/mol, barrier 179 ± 2 kJ/mol
  CSC(C)[Si](C)(C)C   ΔE -102 ± 2 kJ/mol, barrier 195 ± 2 kJ/mol
  CC(CS)[Si](C)(C)C   ΔE -98 ± 2 kJ/mol, barrier 249 ± 9 kJ/mol
  CCC(S)[Si](C)(C)C   ΔE -106 ± 2 kJ/mol, barrier 333 ± 2 kJ/mol

* * *

C=CCCC([SiH3])CN
  [SiH3]C1CCCCNC1   ΔE -46 ± 2 kJ/mol, barrier 244 ± 3 kJ/mol
  C=CCCC(=C)[SiH3].N   ΔE 51 ± 2 kJ/mol, barrier 270 ± 2 kJ/mol
  C[C@H]1CC[C@]1([SiH3])CN   ΔE 1 ± 2 kJ/mol, barrier 381 ± 2 kJ/mol
  NCC1([SiH3])CCCC1   ΔE -66 ± 2 kJ/mol, barrier 396 ± 3 kJ/mol

* * *

NC(=C=O)/N=C\O
  N.O=C=C=NC=O   ΔE 158 ± 2 kJ/mol, barrier 163 ± 2 kJ/mol

* * *

CCC(OC)C(=O)NCCO
  C=CNC(=O)C(CC)OC.O   ΔE 53 ± 3 kJ/mol, barrier 294 ± 3 kJ/mol
  C=C.CO/C=C(/O)NCCO   ΔE 241 ± 3 kJ/mol, barrier 318 ± 3 kJ/mol
  C=CO.CCC(OC)C(N)=O   ΔE 76 ± 3 kJ/mol, barrier 368 ± 3 kJ/mol
  C=O.CCC(OC)C(=O)NC   ΔE 94 ± 3 kJ/mol, barrier 399 ± 3 kJ/mol
  CCCOC.O=C1NCCO1   ΔE 37 ± 3 kJ/mol, barrier 413 ± 3 kJ/mol
  C=NC(=O)C(CC)OC.CO   ΔE 171 ± 3 kJ/mol, barrier 502 ± 3 kJ/mol

* * *

CCP1CC1.ClC1=NCO[C]1
  CCP1C[C@H]1[C@@H]1OCN=C1Cl   ΔE -266 ± 3 kJ/mol, barrier 74 ± 3 kJ/mol

* * *

C=C1OC1/N=N/C
  C/N=N/C1CC1=O   ΔE -30 ± 2 kJ/mol, barrier 124 ± 9 kJ/mol
  CN1CC(=O)C=N1   ΔE -214 ± 2 kJ/mol, barrier 152 ± 9 kJ/mol
  C=C1OC=NN1C   ΔE -178 ± 2 kJ/mol, barrier 209 ± 2 kJ/mol
  C=C1O/C1=N/NC   ΔE 34 ± 2 kJ/mol, barrier 268 ± 2 kJ/mol
  C=C(C=O)/N=N/C   ΔE -119 ± 2 kJ/mol, barrier 275 ± 9 kJ/mol
  C=NNC1OC1=C   ΔE -16 ± 2 kJ/mol, barrier 277 ± 2 kJ/mol
  C=N/N=C/C(=C)O   ΔE -148 ± 2 kJ/mol, barrier 282 ± 2 kJ/mol
  C#CC(O)/N=N/C   ΔE -17 ± 2 kJ/mol, barrier 313 ± 2 kJ/mol

* * *

BC.C=CCOC
  CB/C=C/COC.[H][H]   ΔE -10 ± 2 kJ/mol, barrier 80 ± 2 kJ/mol
  BC(=C)COC.C   ΔE -25 ± 2 kJ/mol, barrier 112 ± 2 kJ/mol
  B/C=C/COC.C   ΔE -34 ± 2 kJ/mol, barrier 114 ± 2 kJ/mol
  BC(C=C)OC.C   ΔE -11 ± 2 kJ/mol, barrier 125 ± 2 kJ/mol

* * *

C=N/C(=C/CO)C(C)=C(C)C
  C=NC(/C=C\O)=C(\C)C(C)C   ΔE -36 ± 3 kJ/mol, barrier 210 ± 3 kJ/mol
  C#N.CC(=C=CCO)C(C)C   ΔE 65 ± 3 kJ/mol, barrier 227 ± 3 kJ/mol